Isomers, calculated energies in eV (gas phase, electronic energies; best shapes found; machine-learned potential)

C#CC(=O)/N=C(\CN)OC  0.00
C#CC(=N)OCC(=N)OC  0.23 ± 0.03
C#CC(=O)NC1(OC)CN1  0.68 ± 0.03
C#C/C(O)=N\C1(OC)CN1  1.23 ± 0.03
C#C/C([O-])=N/C1([OH+]C)CN1  2.77 ± 0.03

O=N/C(C/N=C/S)=N/O  0.00
O=NC1=NOCN1CS  0.07 ± 0.03
O=NC1(N=O)CN1CS  1.64 ± 0.03

CC[C@@]1(C)C(=S)N(C)[C@@]1(C)N  0.00
C=C(N)C(C)(CC)C(=S)NC  0.04 ± 0.03
C=C(N)C(C)(CC)/C(S)=N\C  0.91 ± 0.03
CC[C@@]1(C)C(=N)C[C@]1(S)NC  1.00 ± 0.03

CC[C@H]1CN[C@H](F)[C@@H]1C  0.00
C=C(CC)[C@@H](C)[C@H](N)F  0.48 ± 0.03
CC[C@]1(C)N[C@H](F)[C@@H]1C  0.74 ± 0.03

C=C(C)CC1(F)CBCC1  0.00
C=C(C)[C@@H]1B(CC)C[C@H]1F  0.62 ± 0.03
C=C(C)/C=C(\F)CBCC  0.71 ± 0.03

C#CC(=O)NC/N=C/C  0.00
C#C/C(O)=N/C/N=C/C  0.51 ± 0.03
C#CC(=O)N(C)CN=C  0.51 ± 0.03
O=C=C1CCCN2CN12  1.52 ± 0.03
C#CC(=O)N1CN1CC  1.89 ± 0.03

CC1CC(C)(C)P1  0.00
C=C(C)CC(C)P  0.28 ± 0.02
C=CCC(C)(C)P  0.37 ± 0.02

CO/C(C)=C1\CC(N)\C1=C/N  0.00
C=C(OC)C(=C=CN)CCN  0.53 ± 0.03
CO/C(C)=C(/C#CN)CCN  0.60 ± 0.03

C#CC(=C=O)CN=C  0.00
C=NCC=C=C=C=O  0.17 ± 0.02
C#CC#COCN=C  1.45 ± 0.02

CC1(C)OS2=NC21  0.00
CC1(C)ON2SC21  0.29 ± 0.02
CC1(C)[CH-][S+]=NO1  0.29 ± 0.02
CC(C)([O-])C1N=[S+]1  1.18 ± 0.09